[4+2] cycloaddition: 6 computed examples (gas phase, no zero-point energy; relative to separate molecules; closed-shell steps only; ±0.7 kcal/mol)

barrier, reaction energy in kcal/mol
C=P.CC#CC1=CC(=O)OC1=O → CC#CC12C=C(OPC1)OC2=O: 40.2, 23.3
C=CC=C.N#CC1=CC(=O)OC1=O → C=C[C@@H]1CN=C=C2C(=O)OC(=O)[C@H]21: 38.1, 13.8
O=C1C=C(S)C(=O)O1.c1cc[nH]c1 → O=C1OC2=C[C@@]1(S)[C@H]1C=CN[C@H]1O2: 69.5, 67.9
C1=CCC=C1.CCC1=CC(=O)OC1=O → CC[C@@]12C(=O)OC(=O)[C@@H]1[C@H]1C=C[C@@H]2C1: 13.0, -27.6
C=CC(=C)OC.O=C1C=C(C2CC2)C(=O)O1 → COC1=CC[C@@H]2C(=O)OC(=O)[C@]2(C2CC2)C1: 18.0, -40.0
CCC1=CC(=O)OC1=O.c1ccoc1 → CCC1=C2OC(=O)[C@@H]1[C@H]1C=CO[C@H]1O2: 71.3, 62.8